Computed reactant, transition state and product (electronic energies, gas phase; from a machine-learned potential, ±0.7 kcal/mol)

Nc1ccc(/C=C/CC=O)cc1 → N=C1C=CC(/C=C/CC=O)=CC1 (hydrogen shift)

Start (Å)
C 0.792 0.878 -0.489
C 2.016 0.572 -0.046
C 3.250 1.273 -0.503
C 4.347 0.348 -0.965
O 4.292 -0.856 -0.922
C -0.468 0.245 -0.094
C -1.675 0.777 -0.556
C -2.897 0.220 -0.209
C -2.952 -0.901 0.617
N -4.178 -1.436 1.018
C -1.751 -1.444 1.084
C -0.537 -0.883 0.731
H 0.695 1.681 -1.215
H 2.159 -0.223 0.675
H 3.037 1.974 -1.314
H 3.691 1.877 0.300
H 5.252 0.852 -1.349
H -1.654 1.647 -1.199
H -3.816 0.657 -0.579
H -4.140 -2.407 1.278
H -4.933 -1.259 0.378
H -1.775 -2.317 1.726
H 0.373 -1.339 1.097

Saddle point (Å), 81 kcal/mol above the start
C 0.695 0.876 -0.435
C 1.912 0.597 0.045
C 3.124 1.403 -0.285
C 4.290 0.577 -0.765
O 4.305 -0.628 -0.805
C -0.546 0.144 -0.170
C -1.738 0.633 -0.646
C -2.962 -0.062 -0.376
C -2.890 -1.153 0.579
N -4.045 -1.155 1.218
C -1.659 -1.826 0.823
C -0.529 -1.133 0.495
H 0.585 1.739 -1.087
H 2.068 -0.249 0.700
H 2.909 2.159 -1.045
H 3.490 1.956 0.588
H 5.177 1.158 -1.075
H -1.739 1.513 -1.278
H -3.597 -0.269 -1.237
H -4.370 -2.005 1.678
H -4.171 -0.018 0.424
H -1.614 -2.764 1.357
H 0.431 -1.560 0.756

Product (Å), 27 kcal/mol from the start
C 0.664 0.877 -0.459
C 1.874 0.560 0.015
C 3.103 1.340 -0.310
C 4.259 0.492 -0.779
O 4.257 -0.714 -0.796
C -0.586 0.172 -0.182
C -1.765 0.702 -0.564
C -3.073 0.020 -0.324
C -3.023 -1.112 0.670
N -4.110 -1.481 1.237
C -1.714 -1.728 0.898
C -0.579 -1.120 0.508
H 0.569 1.746 -1.102
H 2.010 -0.295 0.664
H 2.907 2.099 -1.072
H 3.473 1.889 0.565
H 5.151 1.057 -1.103
H -1.779 1.644 -1.096
H -3.424 -0.396 -1.276
H -3.933 -2.281 1.845
H -3.841 0.727 -0.012
H -1.684 -2.670 1.431
H 0.371 -1.595 0.706

Bond lengths, start to saddle to product (Å; atoms in order): N10–H21 1.01, 1.39, 2.55; C8–H21 2.58, 1.45, 1.09


COCOCCl.O=N[O-] → COCOCON=O.[Cl-] (substitution at carbon)

Start (Å)
C -1.325 -0.909 -1.213
O -1.899 0.232 -0.575
C -1.044 0.778 0.362
O 0.017 1.460 -0.311
C 1.213 1.389 0.339
Cl 1.320 2.663 1.688
H -0.411 -0.644 -1.741
H -1.077 -1.673 -0.475
H -2.073 -1.279 -1.909
H -0.600 0.009 1.002
H -1.620 1.506 0.931
H 2.005 1.660 -0.347
H 1.384 0.432 0.824
O 1.875 -1.521 -0.673
N 1.601 -2.285 0.285
O 0.957 -1.758 1.236

Saddle point (Å), 11 kcal/mol above the start
C -1.600 -1.022 -1.046
O -1.943 0.210 -0.422
C -0.947 0.662 0.413
O 0.171 1.088 -0.392
C 1.320 1.031 0.203
Cl 1.161 3.026 1.639
H -0.717 -0.907 -1.674
H -1.392 -1.788 -0.298
H -2.455 -1.307 -1.653
H -0.582 -0.118 1.085
H -1.301 1.541 0.943
H 2.140 1.509 -0.295
H 1.436 0.535 1.146
O 2.158 -0.718 -0.714
N 1.841 -1.851 -0.229
O 1.032 -1.831 0.714

Product (Å), -6 kcal/mol from the start
C -1.766 -1.078 -0.891
O -1.935 0.260 -0.476
C -0.836 0.741 0.231
O 0.265 0.827 -0.669
C 1.517 0.755 -0.080
Cl 0.826 2.353 2.676
H -0.944 -1.171 -1.602
H -1.564 -1.730 -0.036
H -2.695 -1.383 -1.368
H -0.568 0.086 1.063
H -1.089 1.726 0.609
H 2.087 1.659 -0.268
H 1.473 0.568 0.991
O 2.305 -0.260 -0.761
N 2.052 -1.570 -0.405
O 1.197 -1.719 0.405

Bond lengths, start to saddle to product (Å; atoms in order): C5–Cl6 1.86, 2.46, 3.26; C5–O14 3.15, 2.15, 1.45


C=C/C=C(\NC)C(=N)F → C/C=C\C(=N\C)C(=N)F ([1,5] hydrogen shift)

Start (Å)
C -0.068 2.705 0.698
C -1.096 2.061 0.117
C -1.091 0.768 -0.543
C -0.228 -0.254 -0.322
N 0.825 -0.217 0.563
C 1.603 -1.381 0.945
C -0.469 -1.499 -1.083
N -0.652 -1.569 -2.320
F -0.525 -2.597 -0.284
H 0.944 2.328 0.680
H -0.223 3.678 1.140
H -2.055 2.566 0.112
H -1.883 0.571 -1.249
H 0.716 0.480 1.282
H 2.479 -1.034 1.485
H 1.056 -2.087 1.571
H 1.947 -1.902 0.055
H -0.869 -2.525 -2.598

Saddle point (Å), 27 kcal/mol above the start
C 0.002 2.248 0.980
C -1.035 1.946 0.058
C -0.994 0.858 -0.795
C -0.112 -0.206 -0.508
N 0.868 -0.066 0.361
C 1.549 -1.216 0.940
C -0.464 -1.525 -1.101
N -0.590 -1.733 -2.327
F -0.650 -2.490 -0.170
H 0.984 2.443 0.556
H -0.251 2.929 1.784
H -1.976 2.484 0.120
H -1.798 0.664 -1.486
H 0.506 0.977 1.091
H 2.437 -0.858 1.454
H 0.922 -1.759 1.647
H 1.860 -1.909 0.159
H -0.850 -2.699 -2.514

Product (Å), -2 kcal/mol from the start
C -0.183 2.358 1.223
C -0.959 1.985 0.003
C -0.915 0.829 -0.676
C -0.081 -0.336 -0.357
N 0.962 -0.255 0.375
C 1.777 -1.432 0.620
C -0.540 -1.618 -0.989
N -0.798 -1.754 -2.205
F -0.669 -2.626 -0.095
H 0.774 2.799 0.936
H -0.727 3.096 1.808
H -1.636 2.738 -0.382
H -1.560 0.705 -1.536
H 0.047 1.492 1.837
H 2.808 -1.108 0.735
H 1.466 -1.902 1.553
H 1.730 -2.179 -0.176
H -1.088 -2.704 -2.424

Changing bonds at start, saddle and product (Å; atoms numbered as listed): N5–H14 1.01, 1.32, 2.45; C1–H14 2.43, 1.37, 1.09